Computed activation energies (gas phase, electronic energies)

# CCC1=C(C)CN(O)C1
* CCC1=C(C)CN=C1.O, Ea = 54.6 ± 0.6 kcal/mol  (loss of water)
* CCC1=C(C)C=NC1.O, Ea = 57.6 ± 0.6 kcal/mol  (loss of water)
* CC[C@@]12CN(C[C@H]1C)O2, Ea = 83.1 ± 2.2 kcal/mol
* CCC(CN=O)=C(C)C, Ea = 102.4 ± 0.6 kcal/mol